Lowest calculated barriers found (electronic energies, gas phase; ±0.5 kcal/mol)

Reactant: O[SiH2]/N=C/C=C=S
Product: O[SiH2]N1C=CC1=S
Barrier: 21.8 kcal/mol
Reaction energy: 8.5 kcal/mol